Isomers by computed energy, eV (gas phase, electronic energies; best shapes found; ±0.03 eV)

isomer,energy
CO[C@]1(N)NCCN[C@H]1C,0.00
COC(=N)C(C)NCCN,0.27
CO[C@]1(N)N[CH-]C[NH2+][C@H]1C,2.94